Isomers by computed energy, kcal/mol (gas phase, no zero-point energy; best shapes found; ±0.6 kcal/mol)

C=NC(CO)CCNC  0.0
C=NCCC(CO)NC  0.8
CN1CCCC(O)N1C  2.7
CN1CCC(CO)N1C  5.3

---

N#C/N=C/C=O  0.0
N#C/N=C\C=O  1.7
N#CN1C=CO1  62.5
N#CN1[C]CO1  95.5

---

COC(=N)C(F)CCO  0.0
CO[C@@H]1N[C@H](O)C[C@H]1F  1.0
CO[C@@H]1NOCC[C@H]1F  37.7
C=C[C@@H](F)[C@@H](NO)OC  53.0

---

SC[C@@H]1CC[C@H](S)S1  0.0
CC[C@@H]1CS[C@@H](S)S1  1.4
CCC(CS)SC=S  11.0
CCC(S)CSC=S  11.4

---

C=CC/C=C(\C=S)N=O  0.0
C[C@@H]1C[C@H]1C(=C=S)N=O  2.8
C[C@@H]1C[C@H]2C(=S)C2=NO1  13.1

---

C=CC#COCN  0.0
C#CC[C]OCN  40.3
NCO[C]C1=CC1  52.0